Computed reactions, easiest found (electronic energies, gas phase; products apart; closed-shell steps only; from a machine-learned potential)

Reactant: C[C@H]1CC(=O)[C@@H](C)N1
Product: C=C(O)C(C)/N=C\C
Reaction energy: +22.5 ± 0.6 kcal/mol
Barrier: 69.9 ± 0.6 kcal/mol

Reactant: C[C@H]1CC(=O)[C@@H](C)N1
Product: C=CC(=O)CC(C)N
Reaction energy: +12.8 ± 0.6 kcal/mol
Barrier: 71.2 ± 0.6 kcal/mol

Reactant: C[C@H]1CC(=O)[C@@H](C)N1
Product: C=CCC(=O)C(C)N
Reaction energy: +15.6 ± 0.6 kcal/mol
Barrier: 72.4 ± 0.6 kcal/mol

Reactant: C[C@H]1CC(=O)[C@@H](C)N1
Product: C[C@H]1C=C(O)[C@@H](C)N1
Reaction energy: +12.9 ± 0.6 kcal/mol
Barrier: 78.9 ± 0.6 kcal/mol

Reactant: C[C@H]1CC(=O)[C@@H](C)N1
Product: C[C@H]1C[C@]2(O)[C@@H](C)N12
Reaction energy: +38.9 ± 0.6 kcal/mol
Barrier: 82.2 ± 0.6 kcal/mol

Reactant: C[C@H]1CC(=O)[C@@H](C)N1
Product: C=CNC(C)CC=O
Reaction energy: +21.6 ± 0.6 kcal/mol
Barrier: 86.0 ± 0.6 kcal/mol

---

Reactant: N[C@H]1N=NC[C@H]1O
Product: N.OC1C=NN=C1
Reaction energy: +19.2 ± 0.5 kcal/mol
Barrier: 51.5 ± 0.5 kcal/mol

Reactant: N[C@H]1N=NC[C@H]1O
Product: N=CC(O)CN=N
Reaction energy: +17.5 ± 0.5 kcal/mol
Barrier: 56.2 ± 0.5 kcal/mol

Reactant: N[C@H]1N=NC[C@H]1O
Product: NC1C=CN=N1.O
Reaction energy: +13.8 ± 0.5 kcal/mol
Barrier: 68.8 ± 0.5 kcal/mol

Reactant: N[C@H]1N=NC[C@H]1O
Product: C=NNC(N)C=O
Reaction energy: +13.2 ± 0.5 kcal/mol
Barrier: 75.1 ± 0.6 kcal/mol

Reactant: N[C@H]1N=NC[C@H]1O
Product: O[C@@H]1CNN2N[C@H]12
Reaction energy: +37.9 ± 0.5 kcal/mol
Barrier: 91.1 ± 0.5 kcal/mol

---

Reactant: C/N=C(\C)CNO
Product: C/N=C(\C)C=N.O
Reaction energy: -27.3 ± 0.5 kcal/mol
Barrier: 59.5 ± 0.5 kcal/mol

Reactant: C/N=C(\C)CNO
Product: C/N=C(\C)O.C=N
Reaction energy: -22.0 ± 0.5 kcal/mol
Barrier: 70.1 ± 0.5 kcal/mol

---

Reactant: CC(O)(CCN)N(O)CN
Product: C=C(CCN)N(O)CN.O
Reaction energy: +17.7 ± 0.7 kcal/mol
Barrier: 61.9 ± 0.7 kcal/mol

Reactant: CC(O)(CCN)N(O)CN
Product: CC(O)(CCN)/N=C/N.O
Reaction energy: -39.5 ± 0.7 kcal/mol
Barrier: 62.1 ± 0.7 kcal/mol

Reactant: CC(O)(CCN)N(O)CN
Product: CC(=O)CCN.NCNO
Reaction energy: +8.9 ± 0.7 kcal/mol
Barrier: 74.4 ± 0.7 kcal/mol

Reactant: CC(O)(CCN)N(O)CN
Product: C.NCCC(=O)N(O)CN
Reaction energy: -3.3 ± 0.7 kcal/mol
Barrier: 79.8 ± 0.7 kcal/mol

---

Reactant: C[C@H]1NO[C@H](N)N1
Product: CC(NO)NC=N
Reaction energy: +0.4 ± 0.5 kcal/mol
Barrier: 36.7 ± 0.5 kcal/mol

Reactant: C[C@H]1NO[C@H](N)N1
Product: CC(/N=C/N)NO
Reaction energy: +3.6 ± 0.5 kcal/mol
Barrier: 53.5 ± 0.5 kcal/mol

Reactant: C[C@H]1NO[C@H](N)N1
Product: CC1N=CON1.N
Reaction energy: +7.9 ± 0.5 kcal/mol
Barrier: 54.9 ± 0.5 kcal/mol

Reactant: C[C@H]1NO[C@H](N)N1
Product: C/C=N\OC(N)N
Reaction energy: -0.1 ± 0.5 kcal/mol
Barrier: 65.2 ± 0.5 kcal/mol

Reactant: C[C@H]1NO[C@H](N)N1
Product: C/C=N\OC=N.N
Reaction energy: +13.2 ± 0.5 kcal/mol
Barrier: 67.4 ± 0.5 kcal/mol

---

Reactant: C=C1CCC1([SiH3])C/N=C/C
Product: C=C/C(C)=C(\[SiH3])C/N=C/C
Reaction energy: -5.7 ± 0.7 kcal/mol
Barrier: 76.3 ± 0.7 kcal/mol

Reactant: C=C1CCC1([SiH3])C/N=C/C
Product: C=C1CC[SiH2]C1C/N=C/C
Reaction energy: -26.1 ± 0.7 kcal/mol
Barrier: 82.1 ± 2.1 kcal/mol

Reactant: C=C1CCC1([SiH3])C/N=C/C
Product: C#CCCC([SiH3])C/N=C/C
Reaction energy: +11.0 ± 0.7 kcal/mol
Barrier: 107.7 ± 0.7 kcal/mol